Ring opening, calculated barrier and reaction energy (gas phase, no zero-point energy)

barrier, reaction energy in kJ/mol
CC1=C(C)C(P)C1=O → CC(=C=O)/C(C)=C\P: 113 ± 2, +27 ± 2
N=CC1(C=O)CN1 → C=[NH+]/C(C=N)=C\[O-]: 160 ± 2, +12 ± 2
N[C@]12N=CC[C@H]1O2 → NC1=[N+]=CCC1[O-]: 88 ± 2, +64 ± 2
CC1=C(N(N)P)C(NO)N1 → CC(=N)/C(=C\NO)N(N)P: 160 ± 3, -65 ± 3
N=C(Br)[SiH2]C1=CCS1 → C=CC(=S)[SiH2]C(=N)Br: 131 ± 2, +2 ± 2
CC(=O)C1=CC(C=S)O1 → CC(=O)C(=O)/C=C/C=S: 116 ± 3, -119 ± 3
NC1=CCP1N → C=C/C(N)=P\N: 160 ± 2, +21 ± 2
C/C=N\C#CC1CN1 → C=[NH+][CH-]C#C/N=C\C: 186 ± 3, +43 ± 3
OC1=COC1F → O=C/C(O)=C/F: 101 ± 2, -125 ± 2
SCC1SS1 → S=S=CCS: 143 ± 9, +41 ± 1
FC1=C2[C]NCC12 → F[C]C1=CCN[C]1: 82 ± 2, -1 ± 2
CC1SC=NS1 → C/C=[S+]\N=C/[S-]: 165 ± 2, +138 ± 2
CC1OCSNS1 → CC([S-])OC[S+]=N: 199 ± 9, +192 ± 9